Computed reactant, transition state and product (gas phase, electronic energies; from a machine-learned potential, ±0.6 kcal/mol)

CO[C@@]1(Cl)CP[C@H](S)C1 → COC1=CC(S)PC1.Cl (loss of hydrogen chloride)

Start (Å)
C 1.330 2.297 -0.979
O 1.252 1.273 0.002
C 0.006 0.701 0.186
Cl -1.160 1.960 0.843
C -0.616 0.128 -1.098
P -1.482 -1.446 -0.657
C -0.134 -1.757 0.578
S -0.536 -2.979 1.850
C 0.161 -0.411 1.240
H 2.349 2.666 -0.942
H 0.636 3.102 -0.746
H 1.120 1.911 -1.977
H 0.199 -0.154 -1.769
H -1.255 0.837 -1.615
H -2.385 -0.878 0.272
H 0.739 -2.099 0.019
H -0.712 -4.014 1.022
H -0.549 -0.249 2.048
H 1.169 -0.362 1.650

Saddle point (Å), 33 kcal/mol above the start
C 1.001 2.527 -0.835
O 1.345 1.357 -0.057
C 0.596 0.319 -0.138
Cl -1.469 1.585 1.519
C -0.353 0.055 -1.258
P -1.302 -1.490 -0.805
C -0.061 -1.917 0.527
S -0.829 -2.727 1.960
C 0.559 -0.599 0.938
H 1.792 3.238 -0.637
H 0.042 2.885 -0.462
H 0.963 2.278 -1.891
H 0.234 -0.094 -2.169
H -1.020 0.902 -1.407
H -2.169 -0.818 0.081
H 0.696 -2.590 0.125
H -0.961 -3.927 1.384
H -0.315 0.128 1.409
H 1.384 -0.583 1.643

Product (Å), +13 kcal/mol from the start
C 0.962 2.523 -0.737
O 1.428 1.371 -0.045
C 0.688 0.243 -0.149
Cl -1.791 1.636 1.784
C -0.234 0.009 -1.314
P -1.115 -1.586 -0.935
C 0.080 -2.013 0.440
S -0.747 -2.615 1.947
C 0.827 -0.751 0.741
H 1.678 3.306 -0.517
H -0.024 2.821 -0.379
H 0.931 2.353 -1.814
H 0.338 -0.075 -2.240
H -0.960 0.811 -1.445
H -2.067 -1.000 -0.072
H 0.759 -2.799 0.109
H -1.228 -3.750 1.425
H -0.907 0.729 1.556
H 1.516 -0.685 1.572

Bond lengths, start to saddle to product (Å; atoms in order): C3-Cl4 1.84, 2.94, 3.44; C9-H18 1.09, 1.23, 2.42; Cl4-H18 2.59, 1.86, 1.29